Addition: 10 computed examples (gas phase, electronic energies; relative to separate molecules; closed-shell steps only; ±0.8 kcal/mol)

(barrier, reaction energy; kcal/mol)
Cl.N=C=NCC1CC1 | N=C(Cl)NCC1CC1 | 14.8 | -19.5
C=CN(C)C.O=C1C=C(Br)C(=O)N1 | CC(N(C)C)N1C(=O)C=C(Br)C1=O | 16.5 | -21.6
C#[N+][O-].N=C=NCC(=O)O | [C-]#[N+]O/C(N)=N\CC(=O)O | 23.0 | -3.6
CS(=O)(=O)C1=CC(=O)NC1=O.F | CS(=O)(O)=C1C(=O)NC(=O)C1F | 27.1 | 18.4
CC(=O)O.N=C=NCC(N)=O | CC(O)(O)N(C#N)CC(N)=O | 32.2 | -1.6
C=P.CC(=O)NCN=C=N | CPO/C(C)=N\CN=C=N | 35.9 | -15.3
COC(=O)CN=C=N.c1c[nH]cn1 | COC(=O)CN(C#N)C1CN=CN1 | 39.0 | -3.1
C=P.CSC1=CC(=O)NC1=O | CSC1=CC(=O)N=C1OCP | 39.6 | 5.9
C=CCN=C=N.CS | CSCCCN=C=N | 47.3 | -23.9
N#CC1=CC(=O)NC1=O.c1ccoc1 | N#CC1(c2ccco2)C=C(O)NC1=O | 87.8 | -2.2